Computed reactions and barriers (electronic energies, gas phase; relative to separate molecules; from a machine-learned potential, ±3 kJ/mol)

CC(=O)/[CH:1]=C/Cl.C[S+](C)[CH2-:2]>>CC(=O)[CH:1]([CH-]Cl)[CH2:2][S+](C)C
formed C1–C2
Ea = 88 kJ/mol, reaction energy +56 kJ/mol